Calculated reactions, lowest barriers found (gas phase, electronic energies; products apart; closed-shell steps only; from a machine-learned potential)

reaction, reaction energy, barrier (kJ/mol)
NC1=NCCC1CO>>C=O.NC1=CCCN1,143 ± 2,176 ± 2
NC1=NCCC1CO>>N=C1NCCC1CO,-3 ± 2,231 ± 2
NC1=NCCC1CO>>NC1=C(CO)CCN1,54 ± 2,374 ± 2
NC1=NCCC1CO>>C=O.NC1=NCCC1,88 ± 2,390 ± 2
NC1=NCCC1CO>>C/C=N\C(N)=C\CO,100 ± 2,397 ± 2
NC1=NCCC1CO>>N=C=NCCCCO,88 ± 2,404 ± 2
N#CCCC(=O)COc1ccccc1>>N#CCCC(=O)C=O.c1ccccc1,46 ± 4,447 ± 4
[N-]=[N+]=NCC(=O)Cc1ccccc1>>N#N.N=CC(=O)Cc1ccccc1,-217 ± 4,166 ± 9
[N-]=[N+]=NCC(=O)Cc1ccccc1>>C=NC(=O)Cc1ccccc1.N#N,-218 ± 4,182 ± 9
[N-]=[N+]=NCC(=O)Cc1ccccc1>>N=N/N=C/C(=O)Cc1ccccc1,52 ± 4,255 ± 4
[N-]=[N+]=NCC(=O)Cc1ccccc1>>N=N/N=C\C(=O)Cc1ccccc1,68 ± 4,265 ± 4
[N-]=[N+]=NCC(=O)Cc1ccccc1>>C=N/N=N\C(=O)Cc1ccccc1,67 ± 4,276 ± 4
[N-]=[N+]=NCC(=O)Cc1ccccc1>>O=C1CN=NN1Cc1ccccc1,-70 ± 4,332 ± 4
C[C@]1(CCl)CC[C@@H](Cl)C1>>CC1(CCl)CC=CC1.Cl,77 ± 3,224 ± 3
C[C@]1(CCl)CC[C@@H](Cl)C1>>CC1(CCl)C=CCC1.Cl,77 ± 3,238 ± 3
C[C@]1(CCl)CC[C@@H](Cl)C1>>CCC(Cl)C/C(C)=C/Cl,68 ± 3,389 ± 9
CN1CC(=O)C1=C=O>>C=C1OC(=O)/C1=N/C,-61 ± 2,203 ± 9
CN1CC(=O)C1=C=O>>C/[N+](C#C[O-])=C/C=O,72 ± 2,245 ± 2
CN1CC(=O)C1=C=O>>C=NC.O=C=C=C=O,-15 ± 2,245 ± 3
CN1CC(=O)C1=C=O>>C=NCC(=O)C#CO,77 ± 2,256 ± 2
CN1CC(=O)C1=C=O>>C[N+]1=CC(=O)/C1=C\[O-],105 ± 3,285 ± 2
CN1CC(=O)C1=C=O>>CN1C=C(O)C1=C=O,98 ± 2,371 ± 2
CSC1=C(N)NCOC1>>C=C(SC)C(=N)N.C=O,96 ± 3,162 ± 3
CSC1=C(N)NCOC1>>C=N/C(N)=C(\CO)SC,63 ± 3,260 ± 3
CSC1=C(N)NCOC1>>CSC1COCN=C1N,-23 ± 3,323 ± 3
N[C@]12C[C@@]1(O)CO2>>NC1=CC1(O)CO,11 ± 2,207 ± 2
N[C@]12C[C@@]1(O)CO2>>CC1(O)COC1=N,-125 ± 2,212 ± 2
N[C@]12C[C@@]1(O)CO2>>C=C(O)CO[C]N,-27 ± 2,214 ± 2
N[C@]12C[C@@]1(O)CO2>>N=C1CC1(O)CO,-9 ± 2,223 ± 2
CC1=C(N)C=CCC1C>>C[C@H]1C(N)=CC=C[C@H]1C,-3 ± 3,180 ± 3
CC1=C(N)C=CCC1C>>CC1=C(C)C(N)=CCC1,-2 ± 3,193 ± 3
CC1=C(N)C=CCC1C>>CC1=CCC(C)C=C1N,-2 ± 3,259 ± 3
CC1=C(N)C=CCC1C>>C=C1C(N)=CCCC1C,1 ± 3,274 ± 3
CC1=C(N)C=CCC1C>>C[C@H]1C(N)=C[C@@H]2C[C@]12C,47 ± 3,287 ± 3